Calculated reaction energies (gas phase, electronic energies; reactants and products apart)

From COCCC#N.Oc1ccccc1

| product | reaction energy (kJ/mol) | kind |
|---|---|---|
| COCCC(=N)C1C=CC=CC1=O | 58 ± 4 | addition |
| COCCC1=N[C@H]2C=C[C@@H]1C=C2O | 111 ± 4 | [4+2] cycloaddition |
| COCC/C=N/C1C=CC=CC1=O | 91 ± 4 | addition |
| COCC=C=N[C@H]1C=CC=C[C@@H]1O | 188 ± 4 | addition |
| COC[C@H](C#N)[C@@H]1C=C[C@@H](O)C=C1 | 63 ± 4 | addition |

From C#CCC/C([O-])=C\C(C)=O

| product | reaction energy (kJ/mol) | kind |
|---|---|---|
| CC(=O)C1C=[C-]CCC1=O | 86 ± 2 | ring closure (ring of 6) |
| [CH-]=C1CCC(=O)C1C(C)=O | 94 ± 2 | ring closure (ring of 5) |

From ClC1=CC2=C(CC2)O1

| product | reaction energy (kJ/mol) | kind |
|---|---|---|
| C=c1cc(Cl)oc1=C | -89 ± 2 | ring opening |
| O=C1CCC1=C=CCl | 5 ± 2 |  |
| ClC1C=C2CC=C2O1 | 41 ± 2 | [1,5] hydrogen shift |

From CN(C)/C(S)=C/N

| product | reaction energy (kJ/mol) | kind |
|---|---|---|
| C[NH+](C)/C([S-])=C/N | 46 ± 2 | [1,3] hydrogen shift |
| CN(C)C(S)C=N | 3 ± 2 |  |
| CN(C)C(=S)C=N.[H][H] | 70 ± 2 | loss of hydrogen |